Calculated reactions (gas phase, no zero-point energy; reactants and products apart; closed-shell steps only; ±0.6 kcal/mol)

reactant: C=C1P(C)[CH:2]([NH2:3])[S:1]1
product: C=C(P(C)[CH:2]=[NH:3])[SH:1]
bonds: broken S1–C2, N3–H4; formed S1–H4
barrier: 30.9 kcal/mol
reaction energy: 7.8 kcal/mol

reactant: C=C1P(C)[CH:2](N)[S:1]1
product: C=C(P(C)[CH:2]=[NH2+])[S-:1]
bonds: broken S1–C2
barrier: 33.0 kcal/mol
reaction energy: 18.7 kcal/mol

reactant: CP1C(=[CH2:1])[S:2][CH:3]1[NH2:4]
product: CP(C([CH3:1])=[S:2])[CH:3]=[NH:4]
bonds: broken S2–C3, N4–H5; formed C1–H5
barrier: 40.5 kcal/mol
reaction energy: 3.2 kcal/mol

---

reactant: C=C(CBr)C[CH2:1][N:2](C)[NH2:3]
product: C=C(CBr)C/[CH:1]=[N:2]/C.[NH3:3]
bonds: broken C1–H4, N2–N3; formed N3–H4
barrier: 71.9 kcal/mol
reaction energy: -13.3 kcal/mol

reactant: C=C(CBr)CC[N:1]([CH3:2])[NH2:3]
product: C=C(CBr)CC[N:1]=[CH2:2].[NH3:3]
bonds: broken N1–N3, C2–H4; formed N3–H4
barrier: 73.2 kcal/mol
reaction energy: -10.2 kcal/mol

---

reactant: CC[C:2]1(C(C)=[CH2:1])C[N:3]1[OH:4]
product: CC[C:2](C[N:3]=[O:4])=C(C)[CH3:1]
bonds: broken C2–N3, O4–H5; formed C1–H5
barrier: 25.9 kcal/mol
reaction energy: -6.0 kcal/mol

reactant: C=C(C)[C:1]1([CH2:2]C)C[N:3]1O
product: C=C(C)/[C:1](C[NH:3]O)=[CH:2]/C
bonds: broken C1–N3, C2–H4; formed N3–H4
barrier: 52.6 kcal/mol
reaction energy: -9.3 kcal/mol

---

reactant: CC12C(=[CH:1]1)[CH2:2]2.CNC/[CH:3]=[CH:4]/Cl
product: CNC[CH2:3][C@H:4](Cl)[C@H:1]1C2=[CH:2][C@]21C
bonds: broken C2–H5; formed C1–C4, H5–C3
barrier: 22.2 kcal/mol
reaction energy: -24.9 kcal/mol

reactant: C1=[C:3]2C[C:2]12[CH3:1].CNC/C=C/Cl
product: C1=[CH:3]C[C:2]1=[CH2:1].CNC/C=C/Cl
bonds: broken C1–H4, C2–C3; formed C3–H4
barrier: 73.5 kcal/mol
reaction energy: -43.1 kcal/mol